Calculated barriers for different R in [R]CC(=O)O with methyl vinyl ether (addition) (electronic energies, gas phase; relative to separate molecules; lowest routes found; from a machine-learned potential)

R = carbamoyl: C=COC.NC(=O)CC(=O)O → COC(C)OC(=O)CC(N)=O

barrier, eV
C=COC.N#CCC(=O)O → COC(C)OC(=O)CC#N: 0.83 ± 0.03
C=COC.O=CCC(=O)O → COC(C)OC(=O)CC=O: 0.91 ± 0.02
C#CCC(=O)O.C=COC → C#CCC(=O)OC(C)OC: 0.93 ± 0.02
C=COC.O=C(O)Cc1ccc(C(F)(F)F)cc1 → COC(C)OC(=O)Cc1ccc(C(F)(F)F)cc1: 0.94 ± 0.06
C=COC.O=C(O)CS → COC(C)OC(=O)CS: 0.97 ± 0.03
C=COC.NC(=O)CC(=O)O → COC(C)OC(=O)CC(N)=O: 0.98 ± 0.03
C=COC.O=C(O)CCF → COC(C)OC(=O)CCF: 1.00 ± 0.03
C=COC.O=C(O)Cc1cccs1 → COC(C)OC(=O)Cc1cccs1: 1.01 ± 0.04
C=COC.CC(=O)O → COC(C)OC(C)=O: 1.05 ± 0.01
C=COC.O=C(O)C[SiH3] → COC(C)OC(=O)C[SiH3]: 1.06 ± 0.03
C=COC.O=C(O)CCCl → COC(C)OC(=O)CCCl: 1.10 ± 0.03
C=COC.COC(=O)CC(=O)O → COC(=O)CC(=O)OC(C)OC: 1.11 ± 0.02
C=COC.CC(C)CC(=O)O → COC(C)OC(=O)CC(C)C: 1.12 ± 0.02
C=COC.CCCC(=O)O → CCCC(=O)OC(C)OC: 1.14 ± 0.02
C=COC.CC(=O)NCC(=O)O → COC(C)OC(=O)CNC(C)=O: 1.14 ± 0.04
C=COC.O=C(O)CCO → COC(C)OC(=O)CCO: 1.21 ± 0.02